Computed reactions and their energies (gas phase, no zero-point energy; products apart; ±0.018 eV)

reaction, reaction energy (eV)
C1=C=C2CCC=1CC2 -> C=C1C#CC(=C)CC1 | -2.38
C1=C=C2CCC=1CC2 -> C1#CCCC#C1.C=C | 1.84